Isomers by computed energy, kJ/mol (gas phase, no zero-point energy; best shapes found)

isomer,energy
CN(C=O)CCN,0
CN1COC(N)C1,57 ± 2
CN(C)COC=N,79 ± 2
CN(CO)CC=N,98 ± 2
C=[N+](C)CC(N)[O-],245 ± 2

---

isomer,energy
O=C1CC1c1ccccc1,0
C=C1C=C2C=CC=CC2O1,15 ± 2
O=C1C=C2C=CC(C=C2)C1,160 ± 2

---

isomer,energy
C=C(N)BC,0
CBCC=N,6 ± 2
CB1CC1N,83 ± 2
C=[BH-]CC=[NH2+],118 ± 2

---

isomer,energy
C[C@@H]1CS[C@@H]2CC[C@H]1SC2,0
C=C(C)[C@H]1CC[C@@H](S)CS1,45 ± 3
C/C1=C/CCC(S)CSC1,73 ± 3
C=C(C)C(CCC=S)SC,129 ± 3
C=CC(S)CSC=C(C)C,132 ± 3
C=CC(S)CSCC(=C)C,142 ± 3

---

isomer,energy
C=C1CCC(=O)N1,0
CC1=NC(=O)CC1,13 ± 2
C=C1CCC(O)=N1,51 ± 2
N=C1CCC(=O)C1,52 ± 2
C=C(CC)N=C=O,55 ± 2
C=C1CC=C(O)N1,115 ± 2
CC(=N)CC=C=O,130 ± 2
C=C(N)CC=C=O,148 ± 2

---

isomer,energy
O=C[C@@H]1COCC[C@@H]1O,0
O[C@H]1C[C@@H]2OC[C@H]1CO2,4 ± 2
O=C[C@H]1COCC[C@@H]1O,8 ± 2
C[C@@H]1OC[C@H](C=O)CO1,16 ± 2
O=CCC1OCCCO1,18 ± 2
OC[C@H]1COC=C[C@@H]1O,38 ± 2
OCCC1OC=CCO1,46 ± 2

---

isomer,energy
C=CC(=O)CCl,0
C=C(O)/C=C/Cl,22 ± 2
O=C1CC1CCl,90 ± 2

---

isomer,energy
CN1N=CSC=C1C=O,0
C[N+]1=N[C@H]2S[C@H]2/C1=C\[O-],7 ± 3
CN1N=CC(S)C1=C=O,36 ± 3
CN1NCC(=S)C1=C=O,36 ± 3
CN1C(=O)/C1=C/SC=N,69 ± 3
CN1NC=C(S)C1=C=O,75 ± 3
CN1N[C@H]2S[C@H]2C1=C=O,78 ± 3

---

isomer,energy
CB/C=C(\N)C(C)N,0
C=C(N)C(N)CBC,54 ± 2
CB[C@H]1[C@@H](N)[C@@]1(C)N,84 ± 2
C/B=C/C(C)(N)CN,130 ± 2

---

isomer,energy
CC(=O)C(=S)NCN,0
NCNC(=S)C1CO1,108 ± 2
N=C(SCN)C1CO1,147 ± 2
NC/N=C(/S)C1CO1,185 ± 2
[NH3+]C/N=C(/[S-])C1CO1,271 ± 2